Lowest calculated barriers found (gas phase, no zero-point energy; products apart)

reactant: CC(N=O)N1CO1
product: C/C=N/CON=O
barrier: 83 ± 2 kJ/mol
reaction energy: -176 ± 2 kJ/mol

reactant: CC(N=O)N1CO1
product: C/C(N=O)=N/CO
barrier: 189 ± 3 kJ/mol
reaction energy: -192 ± 9 kJ/mol

reactant: CC(N=O)N1CO1
product: C/C(N=O)=N\CO
barrier: 204 ± 2 kJ/mol
reaction energy: -192 ± 2 kJ/mol

reactant: CC(N=O)N1CO1
product: C/C(N=O)=[NH+]/C[O-]
barrier: 226 ± 9 kJ/mol
reaction energy: 3 ± 9 kJ/mol

reactant: PC1(Br)C=CCO1
product: Br.Pc1ccco1
barrier: 92 ± 2 kJ/mol
reaction energy: 0 ± 2 kJ/mol

reactant: PC1(Br)C=CCO1
product: Br.P=C1C=CCO1
barrier: 100 ± 2 kJ/mol
reaction energy: 42 ± 2 kJ/mol

reactant: PC1(Br)C=CCO1
product: PC1=CC(Br)CO1
barrier: 112 ± 2 kJ/mol
reaction energy: -9 ± 2 kJ/mol

reactant: PC1(Br)C=CCO1
product: C=CC(Br)C(=O)P
barrier: 178 ± 2 kJ/mol
reaction energy: 7 ± 2 kJ/mol

reactant: PC1(Br)C=CCO1
product: OC/C=C\C(=P)Br
barrier: 228 ± 2 kJ/mol
reaction energy: 57 ± 2 kJ/mol

reactant: CN1CC=C1OC=O
product: C=C/C(=N/C)OC=O
barrier: 121 ± 2 kJ/mol
reaction energy: -91 ± 2 kJ/mol

reactant: CN1CC=C1OC=O
product: CN1CC(C=O)C1=O
barrier: 159 ± 2 kJ/mol
reaction energy: -117 ± 2 kJ/mol

reactant: CN1CC=C1OC=O
product: CN(C=O)CC=C=O
barrier: 178 ± 2 kJ/mol
reaction energy: -103 ± 2 kJ/mol

reactant: CN1CC=C1OC=O
product: C.O=COC1=CC=N1
barrier: 338 ± 9 kJ/mol
reaction energy: 198 ± 2 kJ/mol

reactant: CN1CC=C1OC=O
product: CN1C/C1=C/OC=O
barrier: 338 ± 2 kJ/mol
reaction energy: 48 ± 2 kJ/mol

reactant: CN1CC=C1OC=O
product: CN1C=CC1.O=C=O
barrier: 345 ± 3 kJ/mol
reaction energy: -65 ± 2 kJ/mol